Ring closure (ring of 4): 11 computed examples (gas phase, electronic energies; closed-shell steps only; ±0.6 kcal/mol)

barrier, reaction energy in kcal/mol
C=C1C(=C=N)CC1C | CC1CC2=C1CC2=N | 53 | 28
C=C(C=C=O)C(=C)CN | C=C(CN)C1=CC(=O)C1 | 26 | -3
C=NC(=S)C(=O)OCO | O=C(OCO)C1=NCS1 | 21 | -3
C=N/C=N/C1=CCC1 | C=N[C@@H]1N=C2CC[C@H]21 | 49 | 32
C=C1C(=O)C=NN1C | CN1N=CC2=C1CO2 | 68 | 42
C=C(Br)C(=S)OC#CC | CC#COC1=C(Br)CS1 | 35 | 9
C/N=C(P)\C(C)=C\N | CC1=C(P)N(C)C1N | 40 | 12
B/C(C)=C(\C)C(=C)N | BC1(C)CC(N)=C1C | 42 | 7
C/C=C\C(C)=C(\C)C(=S)CCl | CC1=C[C@@H](C)[C@]1(C)C(=S)CCl | 33 | 6
C=C(O)/C(=C/CO)C(=N)O | N=C(O)C1=C(O)CC1CO | 36 | -1
[C-]#[N+]/C([O-])=C/c1ccncc1 | O=C1N=[C-]C1c1ccncc1 | 42 | 40